Calculated relative energies of isomers, kcal/mol (gas phase, electronic energies; best shapes found; from a machine-learned potential, ±0.6 kcal/mol)

| isomer | energy |
|---|---|
| C/C=N/N=C(\Cl)C(C)N | 0.0 |
| C=CN/N=C(\Cl)C(C)N | 6.6 |
| C=C/N=N/[C@H](Cl)[C@@H](C)N | 13.6 |

| isomer | energy |
|---|---|
| OC(O)C1C=CP1Cl | 0.0 |
| OC(O)/C=C/C=P/Cl | 0.1 |
| OC(O)/C=C\C=P\Cl | 1.7 |
| O[C@H]1O[C@@H]2CP(Cl)[C@H]12 | 9.9 |